Partners for N=CO: lowest calculated barriers found (gas phase, electronic energies; reactants and products apart)

ozone: OC1NOOO1, barrier 18.9 ± 0.7 kcal/mol, ΔE -18.9 ± 0.8 kcal/mol
imidazole: NC=O.c1c[nH]cn1, barrier 21.2 ± 0.6 kcal/mol, ΔE -10.8 ± 0.6 kcal/mol
pyridine: NC=O.c1ccncc1, barrier 21.4 ± 0.6 kcal/mol, ΔE -10.8 ± 0.6 kcal/mol
vinyl alcohol: NC(O)CC=O, barrier 21.8 ± 0.4 kcal/mol, ΔE -21.6 ± 0.4 kcal/mol
methyl vinyl ether: COC(C)NC=O, barrier 25.9 ± 0.5 kcal/mol, ΔE -33.3 ± 0.5 kcal/mol
phenol: N[C@@H](O)[C@@H]1C=CC=CC1=O, barrier 27.7 ± 0.7 kcal/mol, ΔE 6.5 ± 0.7 kcal/mol
methanethiol: CSC(N)O, barrier 32.9 ± 0.4 kcal/mol, ΔE -9.9 ± 0.3 kcal/mol
hydrogen cyanide: N=CNC=O, barrier 33.5 ± 0.3 kcal/mol, ΔE -22.8 ± 0.3 kcal/mol
aniline: N=C1C=CC=C[C@@H]1[C@H](N)O, barrier 43.7 ± 0.7 kcal/mol, ΔE 12.4 ± 0.7 kcal/mol